Isomers, calculated energies in kcal/mol (gas phase, electronic energies; best shapes found; ±0.5 kcal/mol)

CC1=NC(C)=NC1 < C=C1CN=C(C)N1 < C=C1CNC(=C)N1 < CC1=N[C@H]2C[C@H]2N1 < C=C=NCC(C)=N < C=C1[N-]CC(C)=[NH+]1 < C=C1C[N-]C(=C)[NH2+]1
0.0, 6.8, 18.9, 19.6, 36.5, 49.2, 69.3

NC(N)=C(N)N < N=C(N)[C-](N)[NH3+] < [NH-]C([NH3+])=C(N)N
0.0, 30.8, 39.1